Isomers, calculated energies in kcal/mol (gas phase, no zero-point energy; best shapes found; from a machine-learned potential, ±0.6 kcal/mol)

C[C@]1(Cl)S[C@H](N)C1=O  0.0
CC(S)(Cl)C(=O)C=N  7.2
C=C(Cl)C(=O)C(N)S  7.8